Calculated start, saddle point and product (electronic energies, gas phase; ±0.5 kcal/mol)

CC1=C2NC(N1)O2 → CC(=N)[C]NC=O

Start (Å)
C 1.24 1.23 -0.96
C 0.30 0.39 -0.21
C -1.23 0.32 -0.43
N -1.21 -1.25 -0.44
C -0.85 -1.02 0.95
N 0.57 -0.46 0.71
O -1.56 0.14 1.12
H 1.10 1.01 -2.02
H 2.27 1.09 -0.68
H 0.94 2.27 -0.83
H -2.19 -1.51 -0.46
H -0.87 -1.78 1.73
H 1.45 -0.72 1.11

Saddle point (Å), 3.3 kcal/mol above the start
C 1.24 1.26 -0.95
C 0.32 0.33 -0.29
C -1.17 0.20 -0.66
N -1.30 -1.22 -0.42
C -0.87 -1.02 0.96
N 0.58 -0.51 0.64
O -1.52 0.10 1.32
H 1.19 1.10 -2.03
H 2.27 1.16 -0.60
H 0.88 2.27 -0.78
H -2.28 -1.46 -0.41
H -0.81 -1.86 1.66
H 1.44 -0.63 1.15

Product (Å), -57.6 kcal/mol from the start
C 1.16 1.22 -0.91
C 0.63 -0.12 -0.49
C -0.72 -0.42 -0.96
N -1.62 -0.72 -0.05
C -1.49 -0.71 1.37
N 1.31 -1.05 0.09
O -2.40 -1.03 2.07
H 1.30 1.23 -1.99
H 2.11 1.43 -0.42
H 0.45 2.02 -0.68
H -2.55 -1.00 -0.35
H -0.50 -0.38 1.72
H 2.29 -0.76 0.19

Bond lengths, start to saddle to product (Å; atoms in order): C3–O7 1.60, 2.01, 3.52; C5–N6 1.54, 1.56, 3.10


C#CC1SC=C1C → C#C/C=C(\C)C=S (ring opening)

Start (Å)
C 2.07 -1.43 -1.29
C 1.57 -0.53 -0.67
C 0.94 0.53 0.09
S 0.66 2.13 -0.83
C -0.94 1.56 -0.32
C -0.56 0.42 0.28
C -1.30 -0.68 0.95
H 2.51 -2.22 -1.84
H 1.48 0.74 1.01
H -1.89 2.04 -0.47
H -0.95 -0.83 1.97
H -1.17 -1.61 0.41
H -2.37 -0.45 0.98

Saddle point (Å), 22.3 kcal/mol above the start
C 2.18 -1.76 -0.74
C 1.61 -0.77 -0.34
C 0.94 0.39 0.11
S 0.42 2.53 -0.98
C -0.86 1.74 -0.16
C -0.49 0.47 0.20
C -1.37 -0.68 0.58
H 2.68 -2.63 -1.09
H 1.53 1.10 0.67
H -1.81 2.22 0.03
H -1.14 -1.05 1.58
H -1.22 -1.51 -0.12
H -2.41 -0.39 0.54

Product (Å), -6.7 kcal/mol from the start
C 1.97 -2.19 -0.50
C 1.52 -1.08 -0.41
C 1.00 0.24 -0.31
S 0.10 3.25 -0.25
C -0.72 1.91 0.15
C -0.26 0.52 0.08
C -1.26 -0.53 0.46
H 2.37 -3.18 -0.59
H 1.66 1.06 -0.56
H -1.74 2.02 0.51
H -1.60 -0.37 1.49
H -0.84 -1.52 0.38
H -2.14 -0.47 -0.18

Bond lengths, start to saddle to product (Å; atoms in order): C3–S4 1.86, 2.45, 3.15


C=CC(C)(F)CN=N → C=NNC/C=C(\C)F ([3,3] sigmatropic shift)

Start (Å)
C -0.88 -1.88 0.02
C -0.58 -0.89 -0.81
C 0.51 0.12 -0.62
C 1.71 -0.39 0.15
F 0.96 0.47 -1.90
C -0.05 1.42 -0.03
N -0.40 1.22 1.37
N -1.60 1.32 1.69
H -1.71 -2.54 -0.18
H -0.31 -2.06 0.92
H -1.18 -0.72 -1.70
H 1.42 -0.65 1.17
H 2.47 0.39 0.20
H 2.12 -1.27 -0.34
H -0.92 1.74 -0.62
H 0.73 2.17 -0.08
H -2.19 1.53 0.86

Saddle point (Å), 32.9 kcal/mol above the start
C 0.37 -0.77 1.54
C -0.62 -0.96 0.52
C -0.48 -0.30 -0.74
C 0.70 -0.58 -1.63
F -1.65 -0.35 -1.47
C -0.35 1.43 -0.30
N 0.65 1.41 0.64
N 0.23 0.86 1.77
H 1.41 -0.86 1.26
H 0.16 -1.24 2.49
H -1.63 -1.22 0.82
H 0.66 -1.61 -1.99
H 0.69 0.09 -2.49
H 1.62 -0.42 -1.08
H -0.09 1.95 -1.23
H -1.37 1.63 0.03
H -0.79 0.98 1.89

Product (Å), -2.5 kcal/mol from the start
C 0.17 -0.57 1.36
C -0.80 -1.15 0.36
C -0.52 -1.37 -0.92
C 0.73 -1.17 -1.68
F -1.51 -1.85 -1.71
C -0.09 2.69 0.19
N 0.46 1.56 0.41
N 0.06 0.87 1.54
H 1.19 -0.78 1.07
H 0.01 -1.03 2.33
H -1.81 -1.35 0.69
H 1.05 -2.10 -2.14
H 0.55 -0.44 -2.48
H 1.52 -0.78 -1.05
H 0.26 3.26 -0.65
H -0.88 3.10 0.82
H -0.86 1.15 1.85

Bond lengths, start to saddle to product (Å; atoms in order): C3–C6 1.53, 1.79, 4.23; C1–N8 3.68, 1.65, 1.46